Calculated relative energies of isomers, kcal/mol (gas phase, no zero-point energy; best shapes found; ±0.6 kcal/mol)

C[C@H]1NN=C[C@]1(C)F < C=CC(C)(F)CN=N < C=NNC/C=C(\C)F
0.0, 23.8, 25.4